Lowest calculated barriers found (gas phase, no zero-point energy; relative to separate molecules; ±0.7 kcal/mol)

C=COc1ccccc1.F
1. CC(F)Oc1ccccc1; barrier 33.4 kcal/mol   ΔE = -22.2 kcal/mol  (addition)
2. C=COC1(F)C=CC=CC1; barrier 54.4 kcal/mol   ΔE = 15.1 kcal/mol  (addition)
3. FCCOc1ccccc1; barrier 56.3 kcal/mol   ΔE = -10.4 kcal/mol  (addition)
4. C=COC1=CC(F)CC=C1; barrier 57.6 kcal/mol   ΔE = 18.6 kcal/mol  (addition)
5. C=COC1=CC=CC(F)C1; barrier 59.3 kcal/mol   ΔE = 18.4 kcal/mol  (addition)
6. C=COC1=CCC(F)C=C1; barrier 63.6 kcal/mol   ΔE = 20.3 kcal/mol  (addition)
7. C=COC1=CC=CCC1F; barrier 63.8 kcal/mol   ΔE = 19.8 kcal/mol  (addition)
8. C=CO[C@H]1C=CC=C[C@@H]1F; barrier 69.2 kcal/mol   ΔE = 23.3 kcal/mol  (addition)
9. C=CO[C@@H]1C=C[C@@H](F)C=C1; barrier 74.8 kcal/mol   ΔE = 24.7 kcal/mol  (addition)